[2+2] cycloaddition, calculated (gas phase, electronic energies; relative to separate molecules; closed-shell steps only)

reaction energy in kcal/mol
C1=CNCN=1.CC1(N)C2=C1C2 | C[C@]1(N)[C@]23C[C@]12[C@@H]1NCN=C13 | -104 ± 1
C1=CNCCN=1.CC=C=S | C/C=C1/SC2NCCN=C12 | -66 ± 1
O/C=N\O.O=NC(=O)CS | O=N[C@]1(CS)O[C@H](O)N1O | 1 ± 2
C/C(O)=C(\C)F.NC/C=C/[SiH3] | C[C@@]1(F)[C@@H](CN)[C@H]([SiH3])[C@]1(C)O | -23 ± 1